Easiest reactions found, calculated (gas phase, electronic energies; reactants and products apart; closed-shell steps only; machine-learned potential)

O.O=C/C=C/c1ccco1
* OC(O)/C=C/c1ccco1, barrier 39.8 ± 0.4 kcal/mol   reaction energy -6.0 ± 0.4 kcal/mol
* O=CCC(O)c1ccco1, barrier 49.1 ± 0.4 kcal/mol   reaction energy -5.8 ± 0.4 kcal/mol
* O=CC/C=C1/OC=CC1O, barrier 64.5 ± 0.4 kcal/mol   reaction energy +10.8 ± 0.4 kcal/mol
* O=CC(O)Cc1ccco1, barrier 64.8 ± 0.4 kcal/mol   reaction energy -7.0 ± 0.4 kcal/mol
* O=C/C=C/C1(O)CC=CO1, barrier 65.5 ± 0.4 kcal/mol   reaction energy +5.6 ± 0.4 kcal/mol

NCB(O)O
* O[B-]1([OH2+])CN1, barrier 63.7 ± 0.4 kcal/mol   reaction energy +57.5 ± 0.4 kcal/mol
* C[NH2+]B([O-])O, barrier 73.0 ± 0.3 kcal/mol   reaction energy +6.3 ± 0.3 kcal/mol
* N.OB1CO1, barrier 74.0 ± 0.4 kcal/mol   reaction energy +49.2 ± 0.3 kcal/mol

CC(C)(C)CN
* C.C=C(C)CN, barrier 94.0 ± 2.0 kcal/mol   reaction energy +20.8 ± 0.4 kcal/mol
* C=N.CC(C)C, barrier 103.4 ± 0.5 kcal/mol   reaction energy +22.9 ± 0.4 kcal/mol
* CC(C)(C)C=N.[H][H], barrier 103.5 ± 0.4 kcal/mol   reaction energy +29.2 ± 0.4 kcal/mol
* CCC(C)(C)N, barrier 116.5 ± 0.4 kcal/mol   reaction energy -1.6 ± 0.4 kcal/mol

CS(=O)CN
* C=N.CSO, barrier 23.5 ± 0.4 kcal/mol   reaction energy +19.4 ± 0.4 kcal/mol
* [CH2-][S+](O)CN, barrier 49.4 ± 0.4 kcal/mol   reaction energy +27.0 ± 0.4 kcal/mol
* C[S+](O)[CH-]N, barrier 50.3 ± 0.4 kcal/mol   reaction energy +30.2 ± 0.4 kcal/mol